Computed reactions and their energies (gas phase, electronic energies; reactants and products apart; closed-shell steps only; ±0.7 kcal/mol)

CC1=C(N)C[NH:2]C1=[CH2:1] → CC1=C(N)C[N:2]=C1[CH3:1] ([1,3] hydrogen shift): broken N2–H3; formed C1–H3; reaction energy -8.3 kcal/mol

C=C1[NH:1]C[C:2](N)=[C:3]1C → C=C1[N:1]2C[C@:2]2(N)[C@H:3]1C (rearrangement): broken N1–H4; formed N1–C2, C3–H4; reaction energy +40.6 kcal/mol

C=C1C(C)=[C:3](N)[CH2:2][NH:1]1 → C=C(/C(C)=[CH:3]/N)[N:1]=[CH2:2] (rearrangement): broken N1–H4, C2–C3; formed C3–H4; reaction energy +20.5 kcal/mol

N[C:1](=S)[S:2]CCl.OCC(Cl)S[OH:3] → ClC[SH:2].N[C:1](=S)[O:3]SC(Cl)CO (exchange): broken C1–S2, O3–H4; formed C1–O3, S2–H4; reaction energy +5.1 kcal/mol

ClCSC([NH2:1])=[S:2].OC[CH:3](Cl)[S:4][OH:5] → ClCSC(=[NH:1])[SH:2].OC[C:3](Cl)=[S:4].[OH2:5] (loss of water): broken N1–H6, C3–H7, S4–O5; formed S2–H7, H6–O5; reaction energy +11.8 kcal/mol

N[C:1](=S)[S:2]CCl.OSC(Cl)C[OH:3] → ClC[SH:2].N[C:1](=S)[O:3]CC(Cl)SO (exchange): broken C1–S2, O3–H4; formed C1–O3, S2–H4; reaction energy +1.6 kcal/mol